Isomers by computed energy, kcal/mol (gas phase, no zero-point energy; best shapes found; ±0.6 kcal/mol)

CC1CCN=C(ON)C=N1  0.0
CC1=NC=C(ON)NCC1  4.3
C[C@H]1CCN[C@@]2(C=N1)NO2  10.8
CC1=CCNC(ON)C=N1  11.3
C=C1CCNC(ON)C=N1  11.8
C[C@]12C[C@H]1N[C@@H](ON)C=N2  19.2

---

COC(C)SN=O  0.0
C/C=N/OSOC  7.6
COSC(C)N=O  15.2

---

CC#CCC=C=CCC  0.0
CC#CC1C=C1CCC  15.8
CCC1C2=CCC2=C1C  30.0

---

C=C/C=C\S(C)(=O)=O  0.0
CC=C=CS(C)(=O)=O  11.3
C/C=C(\C)C=S(=O)=O  11.8
CC1=CC=S(C)(=O)O1  30.2
C=S1(=O)C=CC(C)O1  34.6
CC#CC=S(C)(=O)O  48.5
CC=C=C=S(C)(=O)O  57.2
CS(=O)(O)=CC1=CC1  68.3

---

CC[C@H]1PN=C[C@@H]1C  0.0
CC[C@H]1P=[NH+][CH-][C@@H]1C  16.4
C/C=C/C(C)CN=P  27.3

---

CC1=CCC(Cl)=C1  0.0
C=C1C=C(Cl)CC1  1.4
CC1C=CC(Cl)=C1  2.9
C=C1C=C(Cl)C1C  27.1
C[C@@]12C=C(Cl)[C@@H]1C2  45.5
CC1=C[C@]2(Cl)C[C@H]12  47.3
CC1=CC(CCl)=C1  61.6